Lowest calculated barriers found (gas phase, electronic energies; products apart; closed-shell steps only; from a machine-learned potential)

Start: C=CC(=O)OCC=O
1. C=CC1(O)OC=CO1; barrier 193 ± 1 kJ/mol, energy change 72 ± 2 kJ/mol
2. CC1OC=COC1=O; barrier 244 ± 1 kJ/mol, energy change -6 ± 1 kJ/mol
3. O=C1CCOC=CO1; barrier 246 ± 1 kJ/mol, energy change 17 ± 1 kJ/mol
4. O=C1CCC(=O)OC1; barrier 275 ± 1 kJ/mol, energy change -81 ± 1 kJ/mol
5. C1=C2OCC(OC1)O2; barrier 281 ± 1 kJ/mol, energy change 214 ± 2 kJ/mol
6. C=C=C1OCC(O)O1; barrier 292 ± 1 kJ/mol, energy change 154 ± 1 kJ/mol
7. C=C=C(O)OCC=O; barrier 331 ± 1 kJ/mol, energy change 182 ± 1 kJ/mol

Start: C=CC(=O)OCOC(F)(F)F
1. C=CC(=O)OC(F)(F)F.C=O; barrier 235 ± 3 kJ/mol, energy change 87 ± 3 kJ/mol
2. CC=C=O.O=COC(F)(F)F; barrier 264 ± 3 kJ/mol, energy change 79 ± 3 kJ/mol
3. FC(F)(F)OCOC1=CCO1; barrier 272 ± 3 kJ/mol, energy change 180 ± 3 kJ/mol
4. C=C=C=O.OCOC(F)(F)F; barrier 327 ± 3 kJ/mol, energy change 219 ± 3 kJ/mol
5. C=C=C(O)OCOC(F)(F)F; barrier 335 ± 3 kJ/mol, energy change 184 ± 3 kJ/mol
6. O=C1C=CCO1.OC(F)(F)F; barrier 335 ± 3 kJ/mol, energy change -19 ± 3 kJ/mol

Start: C=CC(=O)OCC#CC
1. C=C=C(C)OC(=O)C=C; barrier 191 ± 2 kJ/mol, energy change 10 ± 2 kJ/mol
2. CC1=C2COC(=CC1)O2; barrier 323 ± 2 kJ/mol, energy change 224 ± 2 kJ/mol
3. C=C=C(O)OCC#CC; barrier 325 ± 2 kJ/mol, energy change 183 ± 2 kJ/mol
4. C=C=C=O.CC#CCO; barrier 351 ± 2 kJ/mol, energy change 236 ± 2 kJ/mol

Start: CS/C=C/C(=O)OCCl
1. CSC1C=C(OCCl)O1; barrier 226 ± 3 kJ/mol, energy change 183 ± 3 kJ/mol
2. CSCC=C=O.O=CCl; barrier 263 ± 3 kJ/mol, energy change 107 ± 3 kJ/mol
3. CSC=C=C(O)OCCl; barrier 321 ± 3 kJ/mol, energy change 187 ± 3 kJ/mol

Start: CO/C=C/C(=O)OCN
1. C=N.CO/C=C/C(=O)O; barrier 120 ± 3 kJ/mol, energy change 79 ± 3 kJ/mol
2. CO/C=C/C1(O)NCO1; barrier 294 ± 3 kJ/mol, energy change 135 ± 3 kJ/mol
3. COC=C=C(O)OCN; barrier 300 ± 3 kJ/mol, energy change 199 ± 3 kJ/mol

Start: O=C(/C=C\S)OCOC(F)(F)F
1. O/C(=C\C=S)OCOC(F)(F)F; barrier 48 ± 4 kJ/mol, energy change 46 ± 4 kJ/mol
2. O=C=CC=S.OCOC(F)(F)F; barrier 142 ± 4 kJ/mol, energy change 129 ± 4 kJ/mol
3. O=C(CC=S)OCOC(F)(F)F; barrier 259 ± 4 kJ/mol, energy change 18 ± 4 kJ/mol

Start: C=CC(=O)OCS
1. C=CC(=O)O.C=S; barrier 121 ± 2 kJ/mol, energy change 76 ± 2 kJ/mol
2. C=CC1(O)OCS1; barrier 206 ± 2 kJ/mol, energy change 102 ± 2 kJ/mol

Start: C=C(C)COC(=O)/C=C\SC
1. C=C(C)CO/C(O)=C/C1CS1; barrier 306 ± 9 kJ/mol, energy change 91 ± 3 kJ/mol
2. C=C1CO[C@@H]2O[C@H]2[C@@H](SC)C1; barrier 482 ± 9 kJ/mol, energy change 205 ± 3 kJ/mol